Loss of hydrogen fluoride, calculated (gas phase, electronic energies; products apart; closed-shell steps only; from a machine-learned potential, ±0.6 kcal/mol)

(barrier, reaction energy; kcal/mol)
CC[C@@H](F)[C@H](F)[C@H](C)Br>>CC/C=C(/F)C(C)Br.F  64  14
C[C@@H](S)[C@H](Br)[C@@](C)(O)F>>CC(=O)[C@@H](Br)[C@@H](C)S.F  42  7
N[C@@H]1NC(F)(F)[C@@H]1S>>F.NC1NC(F)=C1S  56  30
CO[C@@]1(Br)SCO[C@@]1(F)NO>>COC1(Br)SCO/C1=N/O.F  49  11
CC[C@@H](F)C[C@H](C)CCN>>CC/C=C/C(C)CCN.F  60  14
CC[C@@H](F)[C@H](F)[C@H](C)Br>>C/C=C/[C@H](F)[C@H](C)Br.F  65  13